[1,3] hydrogen shift, calculated reaction energy (electronic energies, gas phase; closed-shell steps only; machine-learned potential, ±0.8 kcal/mol)

(reaction energy; kcal/mol)
C#C/C(O)=C/C(Cl)C=S → C#CC(=O)CC(Cl)C=S: -8
CSC(=O)CCF → CS/C(O)=C/CF: +20
C=C(C)CSC(=O)CCCl → C=C(C)CS/C(O)=C/CCl: +18
COC(=O)CSC(=O)COC(F)(F)F → CO/C(O)=C\SC(=O)COC(F)(F)F: +27
CC(=O)SCc1ccc(F)cc1 → C=C(O)SCc1ccc(F)cc1: +21
COC(=O)CSC(=O)CB(O)O → CO/C(O)=C/SC(=O)CB(O)O: +22